Computed reactions and their energies (gas phase, electronic energies; reactants and products apart; ±0.7 kcal/mol)

CCOC(PC)=C(C)C
1. C=C.CPC(=O)C(C)C; ΔE 7 kcal/mol
2. CCO.CP=C=C(C)C; ΔE 22 kcal/mol

---

C=C(N)[C@]1(Cl)C(=C)CN[Si@H]1C
1. C[SiH]1NCC2=C1C(=N)CC2.Cl; ΔE -11 kcal/mol
2. C=C1CN[Si@@H](C)[C@]1(Cl)C(C)=N; ΔE -3 kcal/mol
3. C=C1NC[C@H]2CN[Si@@H](C)[C@]12Cl; ΔE -6 kcal/mol

---

C#CC/C=C(\CCl)OC
1. C#C/C=C\C(=C)OC.Cl; ΔE 12 kcal/mol
2. C=C1CC1/C(=C\Cl)OC; ΔE 5 kcal/mol
3. C=C(OC)C1C/C1=C/Cl; ΔE 1 kcal/mol
4. C#CCC#CCCl.CO; ΔE 35 kcal/mol

---

C=C1CNCC(C)(S)O1
1. CC(=O)CNCC(C)=S; ΔE -3 kcal/mol
2. C=C(O)CNCC(C)=S; ΔE 8 kcal/mol
3. C=C(S)CNCC(C)=O; ΔE 0 kcal/mol
4. CC(=O)CN/C=C(/C)S; ΔE -5 kcal/mol
5. C=C1CNCC(=C)O1.S; ΔE 23 kcal/mol

---

C[C-]1[S+]2N(C)C12Br.OC#CN1CS1
1. C[C@H]1SN(C)[C@]1(Br)C(=C=O)N1CS1; ΔE -58 kcal/mol
2. C=C1SN(C)C1(Br)/C(=C/O)N1CS1; ΔE -52 kcal/mol

---

C=C=C1NC(O)=C(N)C(=C)O1
1. C=C=C1NC(=O)C(N)=C(C)O1; ΔE -22 kcal/mol